Easiest reactions found, calculated (electronic energies, gas phase; products apart; closed-shell steps only)

CC(C)CC(CC=O)C(N)=O
  CC(C)C[C@@H]1C=CO[C@@]1(N)O   Ea = 44 ± 1 kcal/mol   ΔE 20 ± 1 kcal/mol
  CC(C)CC1=C(N)OC(O)C1   Ea = 49 ± 1 kcal/mol   ΔE 17 ± 1 kcal/mol
  CC(C)C[C@@H]1C[C@H](O)NC1=O   Ea = 51 ± 1 kcal/mol   ΔE -6 ± 1 kcal/mol
  CC(C)C[C@@H]1C[C@H](O)OC1=N   Ea = 54 ± 1 kcal/mol   ΔE 10 ± 1 kcal/mol
  CC(C)C/C(CC=O)=C(/N)O   Ea = 69 ± 1 kcal/mol   ΔE 23 ± 1 kcal/mol  ([1,3] hydrogen shift)
  CC(C)CCCC=O.N=C=O   Ea = 87 ± 1 kcal/mol   ΔE 19 ± 1 kcal/mol  (loss of isocyanic acid)
  C=C(CC(C)C)C(N)=O.[CH]O   Ea = 87 ± 1 kcal/mol   ΔE 89 ± 1 kcal/mol
  C[C@@H](CC=O)C[C@H](C)C(N)=O   Ea = 90 ± 1 kcal/mol   ΔE 3 ± 1 kcal/mol
O=CCC(CF)CC(F)F
  C=C(CC=O)CC(F)F.F   Ea = 63 ± 1 kcal/mol   ΔE 12 ± 1 kcal/mol  (loss of hydrogen fluoride)
  F.O=CCC(/C=C/F)CF   Ea = 68 ± 1 kcal/mol   ΔE 23 ± 1 kcal/mol  (loss of hydrogen fluoride)
  F.O=CCC(/C=C\F)CF   Ea = 74 ± 1 kcal/mol   ΔE 22 ± 1 kcal/mol  (loss of hydrogen fluoride)
  C=C(CF)CC(F)F.C=O   Ea = 78 ± 1 kcal/mol   ΔE 32 ± 1 kcal/mol  (loss of formaldehyde)
  C=C(CF)CC(F)F.[CH]O   Ea = 91 ± 1 kcal/mol   ΔE 89 ± 1 kcal/mol
  FCC1CCOC(F)(F)C1   Ea = 93 ± 2 kcal/mol   ΔE -15 ± 1 kcal/mol
  O=CC[C@@H](CF)[C@@H](F)CF   Ea = 103 ± 1 kcal/mol   ΔE 10 ± 1 kcal/mol
CSCC(Br)CC=O
  Br.CS/C=C/CC=O   Ea = 54 ± 1 kcal/mol   ΔE 21 ± 1 kcal/mol  (loss of hydrogen bromide)
  Br.CSC/C=C/C=O   Ea = 56 ± 1 kcal/mol   ΔE 16 ± 1 kcal/mol  (loss of hydrogen bromide)
  CSC(Br)CCC=O   Ea = 66 ± 1 kcal/mol   ΔE 0 ± 1 kcal/mol
  CSCC(Br)/C=C/O   Ea = 69 ± 1 kcal/mol   ΔE 9 ± 1 kcal/mol  ([1,3] hydrogen shift)
  CSCC(C=O)CBr   Ea = 75 ± 1 kcal/mol   ΔE 1 ± 1 kcal/mol
O=CCC(Cl)Cc1cccs1
  Cl.O=C/C=C/Cc1cccs1   Ea = 56 ± 1 kcal/mol   ΔE 16 ± 1 kcal/mol  (loss of hydrogen chloride)
  Cl[C@@H]1C=CO[C@]2(CC=CS2)C1   Ea = 59 ± 1 kcal/mol   ΔE 13 ± 1 kcal/mol
  O=C[C@@H]1[C@H](Cl)C[C@]12C=CCS2   Ea = 80 ± 1 kcal/mol   ΔE 25 ± 1 kcal/mol
  O=CCC(Cl)/C=C1/C=CCS1   Ea = 101 ± 1 kcal/mol   ΔE 15 ± 1 kcal/mol  ([1,5] hydrogen shift)
O=CCCCCC(=O)O
  OC1=CCCCC(O)O1   Ea = 43 ± 1 kcal/mol   ΔE 21 ± 1 kcal/mol
  O=C(O)CCC/C=C\O   Ea = 64 ± 1 kcal/mol   ΔE 9 ± 1 kcal/mol
  O=C(O)CCC/C=C/O   Ea = 71 ± 1 kcal/mol   ΔE 9 ± 1 kcal/mol  ([1,3] hydrogen shift)
  O=CCCCC=C(O)O   Ea = 76 ± 1 kcal/mol   ΔE 26 ± 1 kcal/mol  ([1,3] hydrogen shift)
  O.O=C=CCCCC=O   Ea = 78 ± 1 kcal/mol   ΔE 38 ± 1 kcal/mol  (loss of water)
  CCCCC=O.O=C=O   Ea = 79 ± 1 kcal/mol   ΔE -4 ± 1 kcal/mol  (loss of carbon dioxide)
  C=C=O.CCCC(=O)O   Ea = 92 ± 1 kcal/mol   ΔE 21 ± 1 kcal/mol  (loss of ketene)
CC(C)CCCC=O
  C=CC(C)C.C=CO   Ea = 61 ± 1 kcal/mol   ΔE 32 ± 1 kcal/mol
  C=C=O.CCC(C)C   Ea = 85 ± 1 kcal/mol   ΔE 21 ± 1 kcal/mol  (loss of ketene)
  C=CC=O.CC(C)C   Ea = 94 ± 2 kcal/mol   ΔE 21 ± 1 kcal/mol